Reactions found by calculation (gas phase, electronic energies; reactants and products apart; closed-shell steps only)

reactant: O=[C:2](N1CC1)[CH3:1].[NH2+]=C([BH2-]Br)C[SH:3]
product: [CH4:1].[NH2+]=C([BH2-]Br)C[S:3][C:2](=O)N1CC1
bonds: broken C1–C2, S3–H4; formed C1–H4, C2–S3
barrier: 3.31 ± 0.04 eV
reaction energy: -0.21 ± 0.04 eV

reactant: CC1[BH:1]COC(=N)[O:2]1
product: CC1[BH-:1]2COC(=N)[O+:2]12
bonds: formed B1–O2
barrier: 0.15 ± 0.02 eV
reaction energy: -0.02 ± 0.02 eV

reactant: N=C1OC[BH:3][CH:2]([CH3:1])O1
product: N=C1OC[BH2-:3][CH2:1][CH:2]=[O+]1
bonds: broken C1–H4, C2–B3; formed C1–B3, B3–H4
barrier: 1.21 ± 0.02 eV
reaction energy: +0.94 ± 0.03 eV

reactant: CC1BC[O:1][C:2](=[NH:3])O1
product: CC(BC[OH:1])O[C:2]#[N:3]
bonds: broken O1–C2, N3–H4; formed O1–H4
barrier: 2.86 ± 0.02 eV
reaction energy: +0.66 ± 0.03 eV

reactant: CC1[BH:1]CO[C:2](=[NH:3])[O:4]1
product: CC1[BH-:1](CO[C:2]#[N:3])[OH+:4]1
bonds: broken C2–O4, N3–H5; formed B1–O4, O4–H5
barrier: 2.88 ± 0.02 eV
reaction energy: +0.49 ± 0.02 eV

reactant: C#CS/C(=C/[CH:1]=O)N=[O:2]
product: C#CS/C(C=[C:1]=O)=N/[OH:2]
bonds: broken C1–H3; formed O2–H3
barrier: 0.93 ± 0.03 eV
reaction energy: -1.09 ± 0.03 eV

reactant: C#CS/C(N=[O:4])=[CH:1]/[CH:2]=[O:3]
product: C#CSC1=N[O:4][C@@H:2]2[C@H:1]1[O:3]2
bonds: formed C1–O3, C2–O4
barrier: 1.09 ± 0.03 eV
reaction energy: -0.38 ± 0.03 eV

reactant: C#CS/C(N=[O:3])=[CH:1]/[CH:2]=O
product: C#CSC1=N[O:3][C:2](=O)[CH2:1]1
bonds: broken C2–H4; formed C1–H4, C2–O3
barrier: 1.14 ± 0.03 eV
reaction energy: -2.11 ± 0.03 eV

reactant: C#CS/C(N=[O:2])=[CH:1]/C=O
product: C#CSC1=N[O:2][CH:1]1C=O
bonds: formed C1–O2
barrier: 1.29 ± 0.03 eV
reaction energy: -0.13 ± 0.03 eV

reactant: O=C/[CH:2]=C(\N=O)SC#[CH:1]
product: O=C[CH:2]1/C(=N\[O-])[S+]=C=[CH:1]1
bonds: formed C1–C2
barrier: 1.78 ± 0.09 eV
reaction energy: +0.67 ± 0.09 eV

reactant: O=[CH:2]/C=C(\N=[O:3])SC#[CH:1]
product: [O-][c:2]1cc([S+]=C=[CH2:1])n[o:3]1
bonds: broken C2–H4; formed C1–H4, C2–O3
barrier: 1.88 ± 0.03 eV
reaction energy: -0.35 ± 0.09 eV

reactant: O=C(C(C=[O:2])=[CH2:1])C(CS)[NH:3][CH3:4]
product: O=C(/C(=C\[OH:2])[CH3:1])C(CS)[N:3]=[CH2:4]
bonds: broken N3–H5, C4–H6; formed C1–H6, O2–H5
barrier: 1.88 ± 0.03 eV
reaction energy: -0.22 ± 0.03 eV

reactant: O=CC(C(=O)C(CS)N[CH3:2])=[CH2:1]
product: O=C/C(=C(/[O-])C(CS)[NH+]=[CH2:2])[CH3:1]
bonds: broken C2–H3; formed C1–H3
barrier: 2.37 ± 0.03 eV
reaction energy: +1.28 ± 0.03 eV

reactant: C=C(C=O)C(=O)[CH:1](NC)[CH2:2][SH:3]
product: C=C(C=O)C(=O)[CH2:1]NC.[CH2:2]=[S:3]
bonds: broken C1–C2, S3–H4; formed C1–H4
barrier: 3.64 ± 0.03 eV
reaction energy: +1.30 ± 0.03 eV

reactant: C=C(C=O)C(=O)[CH:1]([CH2:2]S)[NH:3]C
product: C=C(C=O)C(=O)/[CH:1]=[N:3]\C.S[CH3:2]
bonds: broken C1–C2, N3–H4; formed C2–H4
barrier: 4.82 ± 0.03 eV
reaction energy: +1.11 ± 0.03 eV